Calculated reactions, lowest barriers found (gas phase, no zero-point energy; relative to the pair in contact; products in contact; closed-shell steps only; machine-learned potential)

reaction, barrier, reaction energy (kJ/mol)
COCCC(=O)F.C[S-] >> COC/C=C(\[O-])F.CS  51 ± 3  16 ± 3
COCCC(=O)F.C[S-] >> COCCSC.[C-]#[O+].[F-]  226 ± 3  70 ± 3
C=[O+]C.O=C(F)CS >> COCF.[O+]#CCS  63 ± 2  30 ± 2
C=[O+]C.O=C(F)CS >> C=[O+]COC(F)CS  145 ± 2  53 ± 2
C=[O+]C.O=C(F)CS >> C=O.C[SH+]CC(=O)F  213 ± 2  -29 ± 2
C=[O+]C.O=C(F)CS >> C/[O+]=C(\F)CS.C=O  221 ± 2  21 ± 2
C=[O+]C.O=C(F)CS >> C/[O+]=C(/F)CS.C=O  226 ± 2  28 ± 2
CC#[O+].COCCC(=O)F >> CC(=O)F.COCCC#[O+]  52 ± 3  -13 ± 3
CC(C)(C)CC(=O)F.[Cl-] >> CC(C)(C)CCl.[C-]#[O+].[F-]  282 ± 3  168 ± 3
CC(C)(C)CC(=O)F.[Cl-] >> C=C(C)C.C=C([O-])F.Cl  310 ± 3  209 ± 3
CC(C)(C)CC(=O)F.[Cl-] >> CC(C)(C)C([O-])(F)CCl  372 ± 3  155 ± 3
O=C(F)C[N+](=O)[O-].[Br-] >> Br.O=C(F)C=[N+]([O-])[O-]  79 ± 3  73 ± 3
O=C(F)C[N+](=O)[O-].[Br-] >> O=C(F)[CH-][N+](=O)O.[Br-]  80 ± 3  21 ± 2
O=C(F)C[N+](=O)[O-].[Br-] >> O=[N+]([O-])/C=C(/O)F.[Br-]  81 ± 3  18 ± 3
O=C(F)C[N+](=O)[O-].[Br-] >> O=C(F)CBr.O=N[O-]  99 ± 3  74 ± 3
O=C(F)C[N+](=O)[O-].[Br-] >> F.O=C(Br)C=[N+]([O-])[O-]  159 ± 3  39 ± 3
O=C(F)C[N+](=O)[O-].[Br-] >> O=NCC([O-])(F)OBr  260 ± 3  207 ± 3
O=C(F)C[N+](=O)[O-].[Br-] >> O=NCC(=O)F.[O-]Br  265 ± 3  253 ± 3
O=C(F)Cc1ccncc1.[BH4-] >> O=CCc1ccncc1.[BH3-]F  103 ± 3  -109 ± 3
O=C(F)Cc1ccncc1.[BH4-] >> F.[BH3-]C(=O)Cc1ccncc1  106 ± 3  -81 ± 3
O=C(F)Cc1ccncc1.[BH4-] >> B.C=C([O-])F.c1ccncc1  201 ± 3  113 ± 3
O=C(F)Cc1ccncc1.[BH4-] >> [BH3-]C1C=C(CC(=O)F)CC=N1  211 ± 3  27 ± 3
O=C(F)Cc1ccncc1.[BH4-] >> B.Cc1ccncc1.[C-]#[O+].[F-]  246 ± 3  111 ± 3
O=C(F)Cc1ccncc1.[BH4-] >> BO[C-](F)Cc1ccncc1.[H][H]  348 ± 9  149 ± 3
CC#[O+].O=C(F)CO >> CC(=[OH+])OCC(=O)F  160 ± 2  -41 ± 2
CC#[O+].O=C(F)CO >> CC(=[OH+])O/C(F)=C\O  163 ± 2  74 ± 2
C=[NH2+].O=C(F)Cc1ccco1 >> NCC1(CC(=O)F)C=CC=[O+]1  59 ± 3  34 ± 3
C=[NH2+].O=C(F)Cc1ccco1 >> C=N.O=C(F)CC1=[O+]CC=C1  113 ± 3  95 ± 3